Computed activation energies (gas phase, electronic energies; relative to separate molecules; from a machine-learned potential)

From C=C(O)/N=C/P.CSC(=N)N=O

| product | barrier (kcal/mol) |
|---|---|
| CSC(N)(CC(=O)/N=C/P)N=O | 14.5 ± 0.9 |

From COC1CC(N)=C1N

| product | barrier (kcal/mol) |
|---|---|
| C=C(N)/C(N)=C/OC | 27.3 ± 0.6 |
| C=O.NC1=CCC1N | 53.4 ± 0.6 |
| CO.N=C1CC=C1N | 66.9 ± 0.6 |
| COC(C)C(N)=C=N | 94.9 ± 0.6 |
| COCCC(N)=C=N | 96.5 ± 0.6 |

From O=C1[C@@H]2[C@H](F)N2C1(Br)Br

| product | barrier (kcal/mol) |
|---|---|
| O=C=CC(F)N=C(Br)Br | 23.1 ± 0.7 |
| O=C1C(F)C=NC1(Br)Br | 41.1 ± 2.1 |
| O=C1C(Br)=N[C@@H](F)[C@@H]1Br | 41.6 ± 2.1 |
| O=C(Br)/C(Br)=N\C=C\F | 49.0 ± 0.6 |
| O=C1CC(F)=NC1(Br)Br | 59.7 ± 2.2 |
| O=C(F)C(Br)(Br)N1C=C1 | 62.9 ± 0.7 |